[1,5] shift of a group: 6 computed examples (gas phase, no zero-point energy; closed-shell steps only; from a machine-learned potential)

barrier, reaction energy in kcal/mol
- C=C(/C=C\CCl)C(F)(F)F → C=C/C=C(\CCl)C(F)(F)F: 48.5 ± 0.8, -2.6 ± 0.7
- C=C/C=C\C(=O)O → O=C=C/C=C\CO: 51.6 ± 0.3, 27.7 ± 0.3
- C=C(Br)/C=C/CCl → C=C/C=C(/Br)CCl: 58.5 ± 0.5, 1.4 ± 0.5
- CC/N=C\C=N\N → C=N/C=C\N(C)N: 71.1 ± 0.5, 13.5 ± 0.5
- C=C(/C=C/CC#N)C(=O)O → C=C/C=C(\CC#N)C(=O)O: 77.9 ± 0.7, -0.9 ± 0.7
- C=C/C=C/[Si](C)(C)C → CC/C=C/C=[Si](C)C: 112.3 ± 0.7, 28.5 ± 0.6